Easiest reactions found, calculated (gas phase, no zero-point energy; relative to separate molecules; products apart, ions in contact)

Reactant: CNCC(F)(Cl)N(C)OC
Product: CN/C=C(\Cl)N(C)OC.F
Barrier: 215 ± 3 kJ/mol
Reaction energy: +60 ± 3 kJ/mol

Reactant: CNCC(F)(Cl)N(C)OC
Product: CNCC(F)(OC)N(C)Cl
Barrier: 254 ± 3 kJ/mol
Reaction energy: -48 ± 3 kJ/mol

Reactant: CNCC(F)(Cl)N(C)OC
Product: C=NC(F)(Cl)CNC.CO
Barrier: 265 ± 3 kJ/mol
Reaction energy: -64 ± 3 kJ/mol

Reactant: CNCC(F)(Cl)N(C)OC
Product: CCl.CNC/C(F)=N/OC
Barrier: 356 ± 3 kJ/mol
Reaction energy: +46 ± 3 kJ/mol

Reactant: C=COCC(C)(O)OC=C=O
Product: C=COCC(C)=O.O=CC=O
Barrier: 166 ± 3 kJ/mol
Reaction energy: -16 ± 2 kJ/mol

Reactant: C=COCC(C)(O)OC=C=O
Product: C=COCC(C)=O.C=O.[C-]#[O+]
Barrier: 170 ± 2 kJ/mol
Reaction energy: -14 ± 2 kJ/mol

Reactant: C=COCC(C)(O)OC=C=O
Product: C=COCC(=C)O.O=CC=O
Barrier: 212 ± 2 kJ/mol
Reaction energy: +30 ± 2 kJ/mol

Reactant: C=COCC(C)(O)OC=C=O
Product: C=CO/C=C(\C)O.O=C=CO
Barrier: 258 ± 2 kJ/mol
Reaction energy: +106 ± 2 kJ/mol

Reactant: C=COCC(C)(O)OC=C=O
Product: CC1(OC=C=O)COCCO1
Barrier: 321 ± 2 kJ/mol
Reaction energy: -29 ± 2 kJ/mol

Reactant: C=CC(=S)C#N.CCC/C=N/C
Product: C/C=C(/C#N)SC/N=C/CCC
Barrier: 173 ± 4 kJ/mol
Reaction energy: -107 ± 4 kJ/mol

Reactant: C=CC(=S)C#N.CCC/C=N/C
Product: C=CC(=S)C#[NH+].CC/C=C\[N-]C
Barrier: 212 ± 9 kJ/mol
Reaction energy: +207 ± 9 kJ/mol

Reactant: C=CC(Cl)=C=C(O)OCCC
Product: C=CC#CC(=O)OCCC.Cl
Barrier: 65 ± 3 kJ/mol
Reaction energy: -25 ± 3 kJ/mol

Reactant: C=CC(Cl)=C=C(O)OCCC
Product: C=C/C(Cl)=C\C(=O)OCCC
Barrier: 148 ± 3 kJ/mol
Reaction energy: -173 ± 3 kJ/mol

Reactant: C=CC(Cl)=C=C(O)OCCC
Product: CCCOC(=O)C1=C(Cl)C1C
Barrier: 158 ± 3 kJ/mol
Reaction energy: -21 ± 3 kJ/mol

Reactant: C=CC(Cl)=C=C(O)OCCC
Product: C=CC(Cl)=C=C=O.CCCO
Barrier: 197 ± 3 kJ/mol
Reaction energy: +47 ± 3 kJ/mol

Reactant: C=CC(Cl)=C=C(O)OCCC
Product: C=CC(Cl)C#CO.CCC=O
Barrier: 240 ± 3 kJ/mol
Reaction energy: +106 ± 3 kJ/mol